Computed reactions, easiest found (gas phase, no zero-point energy; reactants and products apart; closed-shell steps only)

From COCC[C@@H](O)[C@H](O)c1ccc(C#N)cc1
1. COCCC(O)C=O.N#Cc1ccccc1; barrier 407 ± 5 kJ/mol; reaction energy 79 ± 5 kJ/mol

From CC(N)ON=C=O
1. CC(N)=O.N#CO; barrier 180 ± 2 kJ/mol; reaction energy -141 ± 2 kJ/mol
2. CC=N.O=C=NO; barrier 191 ± 2 kJ/mol; reaction energy 86 ± 2 kJ/mol
3. CC1NC(=O)NO1; barrier 253 ± 2 kJ/mol; reaction energy -89 ± 2 kJ/mol
4. C=CN.O=CN=O; barrier 271 ± 2 kJ/mol; reaction energy 178 ± 9 kJ/mol

From C[C@@]1(S)O[C@H]1Cl
1. CC(S)(Cl)C=O; barrier 111 ± 2 kJ/mol; reaction energy -76 ± 2 kJ/mol
2. CC(=S)C(O)Cl; barrier 139 ± 2 kJ/mol; reaction energy -73 ± 2 kJ/mol
3. CC(=O)C(S)Cl; barrier 181 ± 2 kJ/mol; reaction energy -89 ± 2 kJ/mol
4. C=C1OC1Cl.S; barrier 319 ± 2 kJ/mol; reaction energy 135 ± 2 kJ/mol

From C1#[N+][N-]CO1.ClC1=C2SCN2N1
1. ClC1=C2SCN2N1.[C-]1=[NH+]N=CO1; barrier 47 ± 4 kJ/mol; reaction energy -174 ± 4 kJ/mol

From OCC[C@@H](O)[C@H](O)Cc1ccc(Cl)cc1
1. C=C[C@@H](O)[C@H](O)Cc1ccc(Cl)cc1.O; barrier 309 ± 4 kJ/mol; reaction energy 68 ± 4 kJ/mol
2. OCC[C@H]1O[C@]2(C=CC(Cl)=CC2)C[C@H]1O; barrier 315 ± 5 kJ/mol; reaction energy 114 ± 4 kJ/mol
3. CCO.O=CC(O)Cc1ccc(Cl)cc1; barrier 399 ± 4 kJ/mol; reaction energy 74 ± 4 kJ/mol
4. C=O.C[C@@H](O)[C@H](O)Cc1ccc(Cl)cc1; barrier 418 ± 4 kJ/mol; reaction energy 87 ± 4 kJ/mol

From CC(=O)OCC(O)CO
1. C=C(O)CO.CC(=O)O; barrier 245 ± 2 kJ/mol; reaction energy 49 ± 2 kJ/mol
2. CC(=O)OC(CO)CO; barrier 251 ± 2 kJ/mol; reaction energy 2 ± 2 kJ/mol
3. C=C(O)COC(C)=O.O; barrier 314 ± 2 kJ/mol; reaction energy 32 ± 2 kJ/mol
4. CC(=O)OCC(=O)CO.[H][H]; barrier 353 ± 2 kJ/mol; reaction energy 99 ± 2 kJ/mol
5. COC(C)=O.O=CCO; barrier 400 ± 2 kJ/mol; reaction energy 69 ± 2 kJ/mol

From CS[C@@H](O)[C@@H](O)CC(C)=O
1. C=C(C)O.CSC(O)C=O; barrier 166 ± 3 kJ/mol; reaction energy 113 ± 3 kJ/mol
2. CS[C@H]1O[C@](C)(O)C[C@@H]1O; barrier 178 ± 3 kJ/mol; reaction energy -11 ± 3 kJ/mol
3. CC(=O)CC(O)C=O.CS; barrier 219 ± 3 kJ/mol; reaction energy 69 ± 3 kJ/mol
4. CC(=O)C/C(O)=C\O.CS; barrier 292 ± 3 kJ/mol; reaction energy 102 ± 3 kJ/mol
5. C=C(O)C[C@H](O)[C@H](O)SC; barrier 299 ± 3 kJ/mol; reaction energy 60 ± 3 kJ/mol
6. CS[C@@H](O)[C@@H](O)/C=C(/C)O; barrier 303 ± 3 kJ/mol; reaction energy 38 ± 3 kJ/mol
7. C.CS[C@@H](O)[C@@H]1CC(=O)O1; barrier 364 ± 3 kJ/mol; reaction energy 58 ± 3 kJ/mol
8. CC(C)=O.CSC(O)C=O; barrier 387 ± 3 kJ/mol; reaction energy 67 ± 3 kJ/mol

From CC(C)C[C@@H](O)[C@H](O)C1CC1
1. CC(C)C/C=C(/O)C1CC1.O; barrier 327 ± 2 kJ/mol; reaction energy 53 ± 2 kJ/mol
2. CC(C)C.O=CC(O)C1CC1; barrier 404 ± 2 kJ/mol; reaction energy 61 ± 2 kJ/mol

From CS[C@@H](O)[C@H](C)O
1. CC(O)C=O.CS; barrier 213 ± 2 kJ/mol; reaction energy 65 ± 2 kJ/mol
2. CSC(C)C=O.O; barrier 253 ± 2 kJ/mol; reaction energy 23 ± 2 kJ/mol
3. C=CC(O)SC.O; barrier 300 ± 2 kJ/mol; reaction energy 71 ± 2 kJ/mol
4. C/C=C(\O)SC.O; barrier 314 ± 2 kJ/mol; reaction energy 52 ± 2 kJ/mol
5. C.CC(=O)C(O)S; barrier 319 ± 2 kJ/mol; reaction energy 24 ± 2 kJ/mol
6. CS/C=C(/C)O.O; barrier 324 ± 2 kJ/mol; reaction energy 26 ± 2 kJ/mol
7. CSC(O)C(C)=O.[H][H]; barrier 390 ± 2 kJ/mol; reaction energy 89 ± 2 kJ/mol

From C=C[C@@H](O)[C@H](O)CCF
1. C/C=C\O.O=CCCF; barrier 202 ± 3 kJ/mol; reaction energy 58 ± 3 kJ/mol
2. C/C=C\O.O/C=C\CF; barrier 252 ± 3 kJ/mol; reaction energy 87 ± 3 kJ/mol
3. C=C[C@@H](O)[C@H](O)C=C.F; barrier 274 ± 3 kJ/mol; reaction energy 61 ± 3 kJ/mol
4. C[C@@H]1O[C@H](CCF)[C@@H]1O; barrier 299 ± 3 kJ/mol; reaction energy 24 ± 3 kJ/mol
5. C[C@H]1O[C@H](CCF)[C@@H]1O; barrier 300 ± 3 kJ/mol; reaction energy 27 ± 3 kJ/mol
6. C=CC(O)/C=C/CF.O; barrier 302 ± 3 kJ/mol; reaction energy 73 ± 3 kJ/mol
7. C=CC(=O)CCCF.O; barrier 307 ± 3 kJ/mol; reaction energy -5 ± 3 kJ/mol
8. C=C/C=C(/O)CCF.O; barrier 328 ± 3 kJ/mol; reaction energy 28 ± 3 kJ/mol
9. C=C=CC(O)CCF.O; barrier 349 ± 3 kJ/mol; reaction energy 106 ± 3 kJ/mol
10. C=CC=O.OCCCF; barrier 396 ± 3 kJ/mol; reaction energy 66 ± 3 kJ/mol

From C=C/C=C\C.N[C@@H]1C[C@]1(S)Cl
1. C/C=C\CCS[C@]1(Cl)C[C@H]1N; barrier 231 ± 3 kJ/mol; reaction energy -80 ± 3 kJ/mol
2. CC/C=C/CN[C@@H]1C[C@]1(S)Cl; barrier 283 ± 3 kJ/mol; reaction energy -62 ± 3 kJ/mol

From NOCNS.O=C1OCCO1
1. NOCNSC(=O)OCCO; barrier 213 ± 3 kJ/mol; reaction energy -35 ± 3 kJ/mol